Easiest reactions found, calculated (gas phase, electronic energies; relative to separate molecules; products apart, ions in contact; closed-shell steps only; machine-learned potential)

Reactions of COn1oc(S)nc1=S.C[C@@H]1N[C@@]1(O)F
* CON1OC(S)=N[C@@]1(S)O[C@@]1(F)N[C@H]1C, barrier 39.7 ± 1.1 kcal/mol, ΔE = -2.3 ± 1.1 kcal/mol

Reactions of C#CC(S)Cl.CC1CC=NP1
* C[C@@H]1C[C@@H](/C=C/[C@H](S)Cl)N=P1, barrier 24.5 ± 0.8 kcal/mol, ΔE = -40.8 ± 0.8 kcal/mol
* C[C@@H]1C[C@H](C=C=C(S)Cl)NP1, barrier 30.1 ± 0.8 kcal/mol, ΔE = -25.4 ± 0.8 kcal/mol
* C[C@@H]1C=CN(/C=C/[C@H](S)Cl)P1, barrier 39.0 ± 0.8 kcal/mol, ΔE = -40.6 ± 0.8 kcal/mol
* C=C([C@@H](S)Cl)P1N=CC[C@H]1C, barrier 43.8 ± 0.9 kcal/mol, ΔE = -47.5 ± 0.8 kcal/mol

Reactions of C=CC1=CNOS/C1=C\CO
* C=CC(=C/[NH-])/C(=C/CO)[S+]=O, barrier 16.7 ± 0.8 kcal/mol, ΔE = 1.8 ± 2.1 kcal/mol
* C=CC1(C=N)/C(=C/CO)S1=O, barrier 21.2 ± 0.8 kcal/mol, ΔE = -4.3 ± 0.8 kcal/mol
* C=C/C(=C/NO)C(=S)/C=C\O, barrier 50.7 ± 2.1 kcal/mol, ΔE = -16.2 ± 0.8 kcal/mol
* [O-]/[NH+]=C\C1=CCC(CO)C1=S, barrier 61.4 ± 2.2 kcal/mol, ΔE = -30.4 ± 0.8 kcal/mol
* C=CC1=CNOSC1=C.C=O, barrier 72.4 ± 2.2 kcal/mol, ΔE = 21.8 ± 0.8 kcal/mol

Reactions of CN/C(C)=C(/C=O)CN
* C=C(C=O)/C(C)=N/C.N, barrier 30.2 ± 0.6 kcal/mol, ΔE = 19.4 ± 0.6 kcal/mol
* C/N=C(\C)C(C=O)CN, barrier 49.5 ± 0.6 kcal/mol, ΔE = 6.8 ± 0.6 kcal/mol
* CC1(/C(=C\O)CN)CN1, barrier 71.5 ± 0.7 kcal/mol, ΔE = 25.9 ± 0.6 kcal/mol

Reactions of C[C@@H]1CC[C@@H](C)C1=CO
* C.CC1CCC=C1C=O, barrier 63.5 ± 0.4 kcal/mol, ΔE = 7.1 ± 0.4 kcal/mol

Reactions of C=C[SiH2]/C=C(\C)N
* C=C(N)[C@@H]1[SiH2][C@@H]1C, barrier 50.2 ± 0.5 kcal/mol, ΔE = 20.4 ± 0.5 kcal/mol
* C=C[SiH2]CC(C)=N, barrier 61.5 ± 0.5 kcal/mol, ΔE = -1.0 ± 0.5 kcal/mol
* CC(=N)[C@@H]1[SiH2][C@H]1C, barrier 61.7 ± 0.5 kcal/mol, ΔE = 12.1 ± 0.5 kcal/mol
* C/C(N)=C\[SiH]1CC1, barrier 71.1 ± 2.1 kcal/mol, ΔE = 8.1 ± 0.5 kcal/mol
* C=C[SiH2]C#CC.N, barrier 73.0 ± 0.5 kcal/mol, ΔE = 25.8 ± 0.5 kcal/mol
* C=C.CC(=N)C=[SiH2], barrier 76.2 ± 0.5 kcal/mol, ΔE = 47.7 ± 0.5 kcal/mol
* C=C[SiH2]/C=C(\[CH2-])[NH3+], barrier 77.3 ± 0.5 kcal/mol, ΔE = 57.4 ± 0.5 kcal/mol
* C.C=C[SiH2]C=C=N, barrier 107.3 ± 2.1 kcal/mol, ΔE = 23.7 ± 0.5 kcal/mol

Reactions of CCC(=O)C(Br)(CF)OC
* Br.CCC(=O)/C(=C\F)OC, barrier 43.1 ± 0.7 kcal/mol, ΔE = 23.0 ± 0.8 kcal/mol
* CBr.CCC(=O)C(=O)CF, barrier 75.8 ± 0.9 kcal/mol, ΔE = 7.6 ± 0.7 kcal/mol
* C/C=C(\O)C(Br)(CF)OC, barrier 76.0 ± 0.7 kcal/mol, ΔE = 9.9 ± 0.7 kcal/mol
* CCC(=O)/C(Br)=C/F.CO, barrier 80.0 ± 0.7 kcal/mol, ΔE = 20.3 ± 0.7 kcal/mol
* CCC(=O)C(F)(Br)COC, barrier 83.9 ± 0.7 kcal/mol, ΔE = 3.1 ± 0.7 kcal/mol
* CC=C=O.COC(Br)CF, barrier 89.3 ± 0.7 kcal/mol, ΔE = 26.9 ± 0.7 kcal/mol

Reactions of ClC1=CON[C@@H]2CC[C@H]12
* N=CCC/C=C(/Cl)C=O, barrier 20.4 ± 0.6 kcal/mol, ΔE = -34.4 ± 0.6 kcal/mol
* N=CCC/C=C(\Cl)C=O, barrier 28.1 ± 2.1 kcal/mol, ΔE = -38.2 ± 0.6 kcal/mol
* CCC1C=NOC=C1Cl, barrier 84.7 ± 0.7 kcal/mol, ΔE = -14.1 ± 0.6 kcal/mol
* Cl/C1=C/O/N=C\CCC1, barrier 87.7 ± 0.6 kcal/mol, ΔE = -4.0 ± 0.6 kcal/mol

Reactions of CN/C=C(/C)C1(O)CS1
* C/[NH+]=C/C(C)=C(/O)C[S-], barrier 5.4 ± 0.6 kcal/mol, ΔE = 3.1 ± 0.6 kcal/mol
* CN/C=C(/C)C(=O)CS, barrier 9.8 ± 0.6 kcal/mol, ΔE = -18.4 ± 0.6 kcal/mol
* CN/C=C(C)\C(O)=C/S, barrier 42.5 ± 0.6 kcal/mol, ΔE = 0.2 ± 0.6 kcal/mol
* C/N=C/C(C)=C1/CS1.O, barrier 47.4 ± 0.6 kcal/mol, ΔE = 15.2 ± 0.6 kcal/mol

Reactions of O=C[C@@]1(Cl)CC(=O)[C@H]1P
* O=C(C=P)C/C(Cl)=C\O, barrier 36.8 ± 0.6 kcal/mol, ΔE = 3.9 ± 0.6 kcal/mol
* O=C[C@@]1(Cl)C[C@@]2(O)P[C@@H]12, barrier 51.6 ± 0.6 kcal/mol, ΔE = 14.9 ± 0.6 kcal/mol
* Cl.O=CC1=C(P)C(=O)C1, barrier 57.8 ± 0.6 kcal/mol, ΔE = 16.3 ± 0.6 kcal/mol
* Cl.O=CC1=CC(=O)C1P, barrier 60.1 ± 0.6 kcal/mol, ΔE = 19.4 ± 0.6 kcal/mol
* O=CCC(Cl)(C=O)C=P, barrier 62.1 ± 0.7 kcal/mol, ΔE = 4.8 ± 0.6 kcal/mol
* O=C1C[C@]2(Cl)COP[C@H]12, barrier 64.5 ± 0.6 kcal/mol, ΔE = -21.0 ± 0.6 kcal/mol
* O=CC1(Cl)CC(O)=C1P, barrier 77.3 ± 0.6 kcal/mol, ΔE = 7.3 ± 0.6 kcal/mol

Reactions of C=C([SiH2]O)C(CN)CBr
* O[SiH2][C@@H]1CNC[C@H]1CBr, barrier 55.4 ± 0.6 kcal/mol, ΔE = -7.5 ± 0.6 kcal/mol
* C=C(C[NH3+])C(=C)[SiH2]O.[Br-], barrier 58.5 ± 0.7 kcal/mol, ΔE = 4.0 ± 0.7 kcal/mol
* Br.C=C(CN)C(=C)[SiH2]O, barrier 58.9 ± 0.7 kcal/mol, ΔE = 18.5 ± 0.7 kcal/mol
* NC[C@@H](CBr)[C@H]1C[Si@@H]1O, barrier 81.7 ± 2.1 kcal/mol, ΔE = 14.2 ± 0.6 kcal/mol
* C=C(CCBr)[SiH2]O.C=N, barrier 103.6 ± 0.7 kcal/mol, ΔE = 23.9 ± 0.6 kcal/mol

Reactions of CC(=[OH+])C(C)(C)O
* C.CC(=O)C(C)=[OH+], barrier 69.4 ± 0.3 kcal/mol, ΔE = 23.4 ± 0.3 kcal/mol
* C=C(O)C(C)(C)[OH2+], barrier 72.8 ± 0.3 kcal/mol, ΔE = 19.1 ± 0.3 kcal/mol
* CC(C)=[OH+].CC=O, barrier 76.8 ± 0.3 kcal/mol, ΔE = -3.0 ± 0.3 kcal/mol